Calculated reaction path (electronic energies, gas phase; ±2 kJ/mol)

C=CN[C@@H](C)[C@H](O)Cl → C=CNC(C)C=O.Cl (loss of hydrogen chloride)

18
reactant, positions in Å
C 0.0 -2.6 1.2
C -0.4 -1.4 1.1
N -0.4 -0.6 -0.1
C -0.0 0.8 -0.0
C 1.5 1.0 0.2
C -0.6 1.5 -1.2
O -2.0 1.2 -1.3
Cl 0.2 0.9 -2.7
H -0.1 -3.2 2.2
H 0.4 -3.2 0.4
H -0.7 -0.8 2.0
H 0.1 -1.1 -0.8
H -0.6 1.2 0.8
H 1.8 0.6 1.1
H 1.7 2.1 0.2
H 2.0 0.6 -0.7
H -0.5 2.5 -1.2
H -2.1 0.3 -1.0

18
transition state, 161 kJ/mol above the reactant
C -0.0 -2.6 1.3
C -0.4 -1.3 1.2
N -0.5 -0.6 0.1
C -0.1 0.8 0.1
C 1.4 1.1 0.0
C -0.8 1.6 -0.9
O -1.8 1.2 -1.6
Cl 0.2 -0.2 -2.9
H -0.0 -3.1 2.3
H 0.3 -3.2 0.5
H -0.6 -0.7 2.1
H -0.1 -1.0 -0.8
H -0.4 1.2 1.0
H 1.9 0.6 0.9
H 1.7 2.1 0.1
H 1.8 0.6 -0.9
H -0.6 2.7 -0.9
H -1.7 0.3 -1.7

18
product, 42 kJ/mol relative to the reactant
C 0.1 -2.5 1.2
C -0.2 -1.2 1.3
N -0.5 -0.4 0.2
C -0.2 1.0 0.3
C 1.3 1.3 0.4
C -0.8 1.7 -0.9
O -1.2 1.2 -1.9
Cl -0.4 -1.5 -3.2
H 0.3 -3.1 2.1
H 0.3 -3.0 0.3
H -0.4 -0.8 2.2
H -0.3 -0.9 -0.7
H -0.7 1.3 1.2
H 1.7 0.8 1.2
H 1.4 2.4 0.4
H 1.8 0.9 -0.5
H -0.8 2.8 -0.7
H -0.9 -0.4 -2.8

Changing bonds at start, saddle and product (Å; atoms numbered as listed): C6–Cl8 1.83, 2.84, 4.05; O7–H18 0.97, 1.00, 1.91; Cl8–H18 2.92, 2.22, 1.29